Calculated reactions (electronic energies, gas phase; from a machine-learned potential)

product, barrier (kcal/mol)

CC/C(C)=C(/N)CCO
C=C(N)C(C)CC.C=O	37 ± 1  (loss of formaldehyde)
C=C/C(N)=C(/C)CC.O	71 ± 1  (loss of water)
C=O.CC/C(C)=C(\C)N	92 ± 1  (loss of formaldehyde)

NCC[C@H]1OC[C@H]1N=O
C=O.NCC/C=C\N=O	54 ± 1  (retro-[2+2] cycloaddition)
NCCC1OC/C1=N\O	64 ± 1  ([1,3] hydrogen shift)
NC/C=C/C(CO)N=O	64 ± 1

CCC(C)(C#CN)CO
C=O.CCC(C)=C=CN	45 ± 1  (loss of formaldehyde)
C=C.CC(=C=CN)CO	60 ± 1  (loss of ethylene)
C=O.CC/C(C)=C\[C]N	65 ± 1  (loss of formaldehyde)
C=O.CC/C(C)=C/[C]N	66 ± 2  (loss of formaldehyde)
CC1(CO)C=C(N)CC1	72 ± 2
CCC1(C)CO/C1=C/N	75 ± 1
CCC(C)(C=C=N)CO	79 ± 1
C=O.CCC(C)C#CN	92 ± 1  (loss of formaldehyde)
C#CN.C=C(CC)CO	96 ± 1

FC(=S)/C(F)=C1/C2NN12
N=CN=C=C(F)C(F)=S	10 ± 2
N=Cc1nsc(F)c1F	10 ± 1
N=NC=C=C(F)C(F)=S	51 ± 2